Calculated relative energies of isomers, kcal/mol (gas phase, no zero-point energy; best shapes found; machine-learned potential)

CC(C)=CCCC[SiH](O)O  0
C[C@H]1[C@H](O)CCC[Si@]1(C)O  7 ± 1
CC1(C)[C@H](O)CCC[Si@H]1O  21 ± 1
CCC[SiH](O)C(C)(C)C=O  27 ± 1
C=C(C)C(O)CCC[SiH2]O  47 ± 1

---

C[SiH2][C@H]1C[C@@](C)(CO)C(=O)O1  0
C[SiH2]/C=C/C(C)(CO)C(=O)O  8 ± 1
C[SiH2]C[C@H]1OC[C@@]1(C)C(=O)O  15 ± 1
C[SiH2]/C=C/C1(C)COC1(O)O  28 ± 1

---

C/C(Cl)=C/C(=N)Cl  0
C=C(Cl)/C=C(/N)Cl  9 ± 1
N=C(Cl)[C@H]1C[C@H]1Cl  9 ± 1
CC(Cl)C(Cl)=C=N  16 ± 1
C[C@H](Cl)[C@H]1N=C1Cl  27 ± 1

---

C=C/N=C\C(=C)O  0
C/C(O)=C1\CC=N1  2 ± 1
CC(=O)C1=NC1C  6 ± 1
C=C(O)C1=NC1C  12 ± 1
C=CN=C=C(C)O  14 ± 1
CC#C/N=C\CO  20 ± 1
CC1(O)[C]N=CC1  46 ± 2